Easiest reactions found, calculated (gas phase, no zero-point energy; reactants and products apart; closed-shell steps only; from a machine-learned potential)

From CC1C(=C=O)N1C

| product | reaction energy (kcal/mol) | barrier (kcal/mol) | kind |
|---|---|---|---|
| CC=C=NC.[C-]#[O+] | -23 ± 1 | 31 ± 1 | loss of carbon monoxide |
| C/C=C1/C(=O)N1C | -10 ± 1 | 47 ± 1 | [1,3] shift of a group |
| C=NC(C)C#CO | +2 ± 1 | 56 ± 1 |  |
| C=CN(C)C#CO | +11 ± 1 | 66 ± 1 |  |

---

From N#COCC(O)C=S

| product | reaction energy (kcal/mol) | barrier (kcal/mol) | kind |
|---|---|---|---|
| C=C(O)C=S.N=C=O | -21 ± 1 | 34 ± 1 | loss of isocyanic acid |
| C=C(O)C=S.N#CO | +4 ± 1 | 58 ± 1 |  |
| N=C1OCC(C=S)O1 | -17 ± 1 | 59 ± 1 |  |
| N#COC/C(O)=C\S | 0 ± 1 | 60 ± 1 | [1,3] hydrogen shift |
| O=C=NCC(O)C=S | -27 ± 1 | 66 ± 1 | [1,3] shift of a group |
| N#CO/C=C/C=S.O | +11 ± 1 | 72 ± 1 | loss of water |
| C=S.N#COCC=O | +24 ± 1 | 73 ± 2 |  |

---

From Br.O=C1C=C(Br)C(=O)O1

| product | reaction energy (kcal/mol) | barrier (kcal/mol) | kind |
|---|---|---|---|
| O=C1OC(O)(Br)C=C1Br | 0 ± 1 | 21 ± 1 | addition |
| O=C1C=C(Br)C(O)(Br)O1 | -1 ± 1 | 25 ± 1 | addition |
| O=C(Br)/C=C(/Br)C(=O)O | 0 ± 1 | 32 ± 1 |  |
| O=C(O)/C=C(/Br)C(=O)Br | 0 ± 1 | 33 ± 1 |  |
| O=C1OC(=O)[C@@H](Br)[C@@H]1Br | -14 ± 1 | 49 ± 1 | addition |

---

From FC1C2=C1ON=C2.NC(=S)C1=CC1

| product | reaction energy (kcal/mol) | barrier (kcal/mol) | kind |
|---|---|---|---|
| NC1=C2C[C@@H]2[C@]23C=NO[C@@]2(S1)[C@H]3F | -77 ± 1 | 0 ± 1 | [4+2] cycloaddition |

---

From CC(Br)C=C=N.CCSC1=NC1

| product | reaction energy (kcal/mol) | barrier (kcal/mol) | kind |
|---|---|---|---|
| CCSC1=CN1C(=N)CC(C)Br | +1 ± 1 | 39 ± 1 | addition |

---

From CNC.CSC1=CC(=O)OC1=O

| product | reaction energy (kcal/mol) | barrier (kcal/mol) | kind |
|---|---|---|---|
| CSC1=CC(=O)OC1(O)N(C)C | -10 ± 1 | 26 ± 1 | addition |
| CSC1=CC(O)(N(C)C)OC1=O | -7 ± 1 | 27 ± 1 | addition |
| CNC[C@@H]1C(=O)OC(=O)[C@H]1SC | -22 ± 1 | 71 ± 1 | addition |
| CSC1(N(C)C)CC(=O)OC1=O | -17 ± 1 | 83 ± 1 | addition |

---

From N[C@@]1(C2=CC2)C[C@H]1F

| product | reaction energy (kcal/mol) | barrier (kcal/mol) | kind |
|---|---|---|---|
| CC(F)C(=N)C1=CC1 | -20 ± 1 | 44 ± 1 |  |
| CC(F)C(N)=C1C=C1 | -8 ± 1 | 67 ± 1 |  |
| NC(CCF)=C1C=C1 | -4 ± 1 | 76 ± 1 |  |
| F.NC1(C2=CC2)C=C1 | +36 ± 1 | 78 ± 1 | loss of hydrogen fluoride |

---

From CO[C@@]1(S[C@@H](F)S)CO1

| product | reaction energy (kcal/mol) | barrier (kcal/mol) | kind |
|---|---|---|---|
| COC1(SC=S)CO1.F | +6 ± 1 | 42 ± 1 | loss of hydrogen fluoride |
| COCC(=O)SC(F)S | -25 ± 1 | 56 ± 1 |  |

---

From Br.O=C1C=C(C2CO2)C(=O)O1

| product | reaction energy (kcal/mol) | barrier (kcal/mol) | kind |
|---|---|---|---|
| O=C1C=C([C@@H]2CO2)[C@](O)(Br)O1 | -1 ± 1 | 22 ± 1 | addition |
| O=C(O)/C=C(\C(=O)Br)C1CO1 | +1 ± 1 | 31 ± 1 |  |
| O=C1C[C@@](Br)([C@@H]2CO2)C(=O)O1 | -14 ± 1 | 42 ± 1 | addition |
| O=C1OC(=O)[C@@H](Br)[C@@H]1[C@H]1CO1 | -12 ± 1 | 48 ± 1 | addition |

---

From CN[Si@@](C)(N)[C@@H]1C[C@@H]1N

| product | reaction energy (kcal/mol) | barrier (kcal/mol) | kind |
|---|---|---|---|
| C=C[C@H](N)[Si@](C)(N)NC | -2 ± 1 | 59 ± 2 |  |
| C=C(CN)[Si](C)(N)NC | -3 ± 1 | 65 ± 1 |  |
| C/N=[Si](\C)N.NC1CC1 | +51 ± 1 | 74 ± 1 |  |
| C.C/N=[Si](\N)[C@@H]1C[C@@H]1N | +45 ± 1 | 79 ± 1 | loss of methane |
| C.CN[Si](=N)[C@@H]1C[C@@H]1N | +43 ± 1 | 79 ± 1 | loss of methane |
| C=N.C[Si@H](N)[C@@H]1C[C@@H]1N | +45 ± 1 | 81 ± 1 |  |
| CN[Si](C)(N)CCC=N | -9 ± 1 | 82 ± 1 |  |
| CN[Si@@](C)(N)[C@H](C)C=N | -11 ± 1 | 85 ± 1 |  |
| C=[Si](N)NC.NC1CC1 | +55 ± 1 | 88 ± 1 |  |

---

From FC1=C=C[C@@H]2C[C@@H]2O1

| product | reaction energy (kcal/mol) | barrier (kcal/mol) | kind |
|---|---|---|---|
| O=CC/C=C\C#CF | -9 ± 1 | 17 ± 1 |  |
| C=CC1C=C1C(=O)F | -22 ± 1 | 42 ± 1 |  |
| O=CC/C=C/C#CF | -9 ± 1 | 46 ± 1 |  |
| O=C(F)/C=C\C1C=C1 | -27 ± 1 | 88 ± 1 |  |

---

From BC.N#Cc1ccc(C2=CC(=O)OC2=O)cc1

| product | reaction energy (kcal/mol) | barrier (kcal/mol) | kind |
|---|---|---|---|
| CBOC1OC(=O)C=C1c1ccc(C#N)cc1 | -47 ± 1 | 4 ± 1 | addition |
| CB[C@]1(C#N)C=C[C@@H](C2=CC(=O)OC2=O)C=C1 | +4 ± 1 | 44 ± 1 | addition |
| BC[C@]1(C2=CC(=O)OC2=O)C=C[C@@H](C#N)C=C1 | +18 ± 1 | 66 ± 1 | addition |